Easiest reactions found, calculated (gas phase, electronic energies; products apart; closed-shell steps only)

{"reactant": "N#CC(CC(N)=O)OC(F)(F)F", "reactions_kj_mol": [{"product": "N#CC(CC(=N)O)OC(F)(F)F", "barrier": 200, "reaction_energy": 55, "error": 4, "type": "[1,3] hydrogen shift"}, {"product": "N#C/C=C/C(N)=O.OC(F)(F)F", "barrier": 272, "reaction_energy": 35, "error": 4}, {"product": "N#CC(/C=C(/N)O)OC(F)(F)F", "barrier": 277, "reaction_energy": 93, "error": 4, "type": "[1,3] hydrogen shift"}, {"product": "N.N#CC(C=C=O)OC(F)(F)F", "barrier": 321, "reaction_energy": 174, "error": 4, "type": "loss of ammonia"}, {"product": "N=C1NC(=O)CC1OC(F)(F)F", "barrier": 332, "reaction_energy": -37, "error": 4}, {"product": "N=C1CC(OC(F)(F)F)C(=N)O1", "barrier": 343, "reaction_energy": 49, "error": 4}, {"product": "CC(C#N)OC(F)(F)F.N=C=O", "barrier": 372, "reaction_energy": 62, "error": 4, "type": "loss of isocyanic acid"}]}

---

{"reactant": "CC(C#N)CO", "reactions_kj_mol": [{"product": "C=O.CC=C=N", "barrier": 228, "reaction_energy": 196, "error": 2, "type": "loss of formaldehyde"}, {"product": "C=C(C)C#N.O", "barrier": 280, "reaction_energy": 45, "error": 2, "type": "loss of water"}, {"product": "CC1COC1=N", "barrier": 336, "reaction_energy": 55, "error": 2}, {"product": "C=CC.N#CO", "barrier": 344, "reaction_energy": 140, "error": 2, "type": "loss of propene"}, {"product": "CC1(CO)C=N1", "barrier": 367, "reaction_energy": 174, "error": 9}, {"product": "CCC=O.[C-]#[NH+]", "barrier": 368, "reaction_energy": 142, "error": 2}, {"product": "CC(=C=N)CO", "barrier": 387, "reaction_energy": 111, "error": 2}, {"product": "CC(C#N)C=O.[H][H]", "barrier": 393, "reaction_energy": 117, "error": 2, "type": "loss of hydrogen"}, {"product": "C=O.CCC#N", "barrier": 400, "reaction_energy": 81, "error": 2, "type": "loss of formaldehyde"}, {"product": "N=C1CC1CO", "barrier": 485, "reaction_energy": 165, "error": 2}]}

---

{"reactant": "N#CC(CCF)C1CC1", "reactions_kj_mol": [{"product": "C=CC(C#N)C1CC1.F", "barrier": 271, "reaction_energy": 60, "error": 3, "type": "loss of hydrogen fluoride"}, {"product": "C/C=C/C(C#N)CCF", "barrier": 306, "reaction_energy": -26, "error": 9}, {"product": "C=C(C)C(C#N)CCF", "barrier": 306, "reaction_energy": -31, "error": 9}, {"product": "C=CCC(C#N)CCF", "barrier": 310, "reaction_energy": -20, "error": 9}, {"product": "C=CF.N=C=CC1CC1", "barrier": 318, "reaction_energy": 217, "error": 3}, {"product": "C1=CC1.N=C=CCCF", "barrier": 378, "reaction_energy": 331, "error": 3}, {"product": "F[C@H]1C[C@H](C2CC2)[C]N1", "barrier": 379, "reaction_energy": 146, "error": 3}, {"product": "FCC[C@H]1[C]N[C@H]2C[C@@H]12", "barrier": 408, "reaction_energy": 169, "error": 3}, {"product": "N=C1[C@H](CCF)[C@@H]2C[C@H]12", "barrier": 452, "reaction_energy": 90, "error": 3}]}

---

{"reactant": "COC(C)C#N", "reactions_kj_mol": [{"product": "C=O.CC=C=N", "barrier": 268, "reaction_energy": 148, "error": 2, "type": "loss of formaldehyde"}, {"product": "C=CC#N.CO", "barrier": 303, "reaction_energy": 71, "error": 2, "type": "loss of methanol"}, {"product": "CC1[C]NCO1", "barrier": 339, "reaction_energy": 132, "error": 2}, {"product": "C.CC(=O)C#N", "barrier": 382, "reaction_energy": 4, "error": 9, "type": "loss of methane"}, {"product": "COC1CC1=N", "barrier": 485, "reaction_energy": 173, "error": 2}]}